Reactions found by calculation (electronic energies, gas phase; closed-shell steps only; from a machine-learned potential)

reactant: C=[CH:1]C#COC#[C:2]C#N
product: C=[C:1]=C=[C-][O+]=C=[CH:2]C#N
bonds: broken C1–H3; formed C2–H3
barrier: 61 ± 1 kcal/mol
reaction energy: +43 ± 2 kcal/mol

reactant: N#CC#[C:3][O:2]C#CC=[CH2:1]
product: N#CC#[C:3][CH2:1]C=C=C=[O:2]
bonds: broken O2–C3; formed C1–C3
barrier: 61 ± 1 kcal/mol
reaction energy: -42 ± 1 kcal/mol

reactant: CSC1=C(C)[CH:1](C)[CH2:2][O:3]1
product: CSC(C(C)=[C:1](C)[CH3:2])=[O:3]
bonds: broken C1–H4, C2–O3; formed C2–H4
barrier: 62 ± 1 kcal/mol
reaction energy: -10 ± 1 kcal/mol

reactant: CC1CO[C:3]([S:2][CH3:1])=[C:4]1C
product: C[C@H]1CO[C@@:3]2([CH3:1])[S:2][C@@:4]12C
bonds: broken C1–S2; formed C1–C3, S2–C4
barrier: 68 ± 2 kcal/mol
reaction energy: -9 ± 1 kcal/mol

reactant: CS[C:1]1=C(C)[CH:2](C)C[O:3]1
product: CS[C:1]/C(C)=[C:2](/C)C[OH:3]
bonds: broken C1–O3, C2–H4; formed O3–H4
barrier: 80 ± 1 kcal/mol
reaction energy: +54 ± 1 kcal/mol